Addition, calculated (gas phase, electronic energies; relative to separate molecules; closed-shell steps only; from a machine-learned potential, ±0.7 kcal/mol)

barrier, reaction energy in kcal/mol
C#CCCN=C=S.CS → C=C(CCN=C=S)SC: 50.4, -40.0
CO.OCCN=C=S → CO/C(S)=N\CCO: 35.4, -2.9
C#N.CC(C)CN=C=S → CC(C)/C=N\C(=S)C=N: 44.6, 5.9
C=CCCN=C=S.F → C=CCC/N=C(\F)S: 38.6, 5.8
CN1CC1=O.C[C@H]1C2=C(O)[C@H]21 → C[C@@H]1C2=C(O)[C@@]21O[C@@H]1CN1C: 37.9, -11.9
CS(=O)(=O)CN=C=S.NN → CS(=O)(O)(CN=C=S)NN: 51.5, 41.5
CC=C=CNN.SC1(S)CNC1 → C/C=C(\CNN)SC1(S)CNC1: 51.7, -33.0
BO.CS(=O)(=O)CN=C=S → BOS(C)(=O)(O)CN=C=S: 44.3, 44.0
BO.FC(F)(F)OCN=C=S → OBS/C=N/COC(F)(F)F: 21.9, -34.5
CN=C=S.Nc1ccccc1 → C=NC(=S)C1CC=CC=C1N: 54.6, 25.7